Calculated reaction path (gas phase, no zero-point energy; machine-learned potential, ±3 kJ/mol)

CS(=O)/N=C/C=C/C(C)(C)C → [CH2-][S+](O)/N=C/C=C/C(C)(C)C ([1,3] hydrogen shift)

Start (Å)
C -0.623 0.487 -0.454
C 0.225 -0.081 0.415
C -0.120 -1.322 1.082
N 0.682 -1.880 1.915
C -0.421 1.765 -1.215
C -0.531 1.449 -2.710
C 0.929 2.407 -0.923
C -1.546 2.731 -0.824
S 0.025 -3.323 2.598
C 1.520 -4.262 2.314
O -0.056 -3.110 4.047
H -1.571 -0.014 -0.640
H 1.186 0.352 0.659
H -1.095 -1.758 0.843
H -0.446 2.366 -3.294
H 0.260 0.769 -3.023
H -1.492 0.988 -2.943
H 1.750 1.743 -1.198
H 1.029 2.661 0.131
H 1.032 3.326 -1.502
H -1.469 3.648 -1.409
H -1.485 2.990 0.233
H -2.525 2.289 -1.012
H 1.356 -5.256 2.720
H 1.716 -4.312 1.245
H 2.325 -3.752 2.838

Saddle point (Å), 220 kJ/mol above the start
C -0.664 0.483 -0.439
C 0.237 -0.068 0.387
C -0.056 -1.303 1.085
N 0.821 -1.857 1.842
C -0.506 1.741 -1.242
C -0.633 1.371 -2.725
C 0.834 2.422 -0.997
C -1.646 2.694 -0.865
S 0.282 -3.310 2.551
C 1.700 -4.276 2.303
O 0.624 -3.146 4.066
H -1.619 -0.024 -0.561
H 1.210 0.369 0.561
H -1.048 -1.738 0.931
H -0.579 2.271 -3.339
H 0.168 0.698 -3.027
H -1.587 0.881 -2.925
H 1.666 1.775 -1.275
H 0.951 2.702 0.050
H 0.900 3.330 -1.597
H -1.594 3.596 -1.474
H -1.581 2.982 0.184
H -2.617 2.227 -1.034
H 1.436 -5.319 2.140
H 2.349 -3.870 1.532
H 1.611 -3.733 3.764

Product (Å), +133 kJ/mol from the start
C -0.651 0.451 -0.420
C 0.261 -0.169 0.341
C -0.038 -1.431 0.991
N 0.850 -2.035 1.689
C -0.483 1.746 -1.163
C -0.657 1.460 -2.658
C 0.883 2.377 -0.920
C -1.583 2.708 -0.705
S 0.351 -3.526 2.367
C 1.455 -4.528 1.770
O 0.601 -2.937 3.925
H -1.625 -0.020 -0.534
H 1.252 0.233 0.499
H -1.041 -1.842 0.849
H -0.598 2.389 -3.226
H 0.121 0.786 -3.018
H -1.626 1.002 -2.858
H 1.689 1.725 -1.255
H 1.035 2.597 0.137
H 0.958 3.315 -1.472
H -1.520 3.642 -1.265
H -1.487 2.935 0.355
H -2.572 2.278 -0.874
H 1.158 -5.563 1.747
H 2.488 -4.232 1.660
H 1.442 -2.459 3.930

Bond lengths, start to saddle to product (Å; atoms in order): C10–H26 1.09, 1.56, 2.99; O11–H26 2.75, 1.19, 0.97


N/N=C/C=C/OC(F)(F)F → N.N#C/C=C/OC(F)(F)F (loss of ammonia)

Start (Å)
C 0.892 0.058 0.250
C -0.409 0.091 0.527
C -1.386 -0.082 -0.529
N -2.634 -0.047 -0.258
O 1.812 0.215 1.266
C 3.104 0.266 0.876
F 3.846 0.416 1.950
F 3.333 1.285 0.047
F 3.479 -0.844 0.242
N -3.421 -0.237 -1.462
H 1.299 -0.096 -0.739
H -0.758 0.248 1.537
H -1.048 -0.242 -1.553
H -4.063 -0.987 -1.224
H -4.022 0.581 -1.500

Saddle point (Å), 228 kJ/mol above the start
C 0.901 0.062 0.336
C -0.396 0.100 0.632
C -1.354 -0.074 -0.449
N -2.614 -0.012 -0.134
O 1.844 0.219 1.333
C 3.125 0.275 0.920
F 3.888 0.429 1.983
F 3.341 1.295 0.088
F 3.499 -0.833 0.281
N -3.202 -0.226 -1.480
H 1.277 -0.096 -0.663
H -0.722 0.262 1.653
H -2.032 -0.292 -1.815
H -3.779 -1.063 -1.494
H -3.756 0.579 -1.762

Product (Å), -100 kJ/mol from the start
C 0.263 -0.438 0.662
C -0.936 -0.534 1.240
C -2.110 -0.735 0.461
N -3.107 -0.865 -0.118
O 1.358 -0.233 1.459
C 2.553 -0.233 0.811
F 3.488 -0.054 1.709
F 2.621 0.732 -0.092
F 2.763 -1.384 0.183
N -1.288 1.313 -2.070
H 0.426 -0.505 -0.403
H -1.048 -0.478 2.312
H -1.310 1.020 -3.041
H -2.004 0.756 -1.619
H -1.646 2.263 -2.064

Bond lengths, start to saddle to product (Å; atoms in order): C3–H13 1.09, 1.54, 4.00; N4–N10 1.45, 1.48, 3.44; N10–H13 2.37, 1.22, 1.01


COC(=O)/N=C/C=C/OC(F)(F)F → C=O.O=C=NC/C=C/OC(F)(F)F (loss of formaldehyde)

Start (Å)
C -0.974 1.500 -0.805
C -0.845 0.323 -0.191
C 0.410 -0.383 -0.289
N 0.584 -1.513 0.289
O -2.164 2.176 -0.749
C -2.171 3.403 -1.328
F -3.379 3.900 -1.198
F -1.297 4.224 -0.750
F -1.860 3.341 -2.620
C 1.857 -2.093 0.038
O 2.512 -1.922 -0.955
O 2.281 -2.909 1.003
C 1.481 -3.081 2.179
H -0.182 1.967 -1.373
H -1.659 -0.115 0.367
H 1.210 0.068 -0.881
H 1.334 -2.134 2.691
H 0.517 -3.513 1.929
H 2.051 -3.758 2.806

Saddle point (Å), 223 kJ/mol above the start
C -1.024 1.118 -0.163
C -0.746 -0.177 -0.271
C 0.643 -0.638 -0.417
N 0.829 -1.746 -1.157
O -2.327 1.524 0.014
C -2.554 2.848 -0.152
F -3.833 3.065 0.047
F -1.850 3.584 0.710
F -2.226 3.258 -1.375
C 1.840 -2.525 -1.146
O 2.536 -3.243 -1.750
O 2.156 -2.754 0.607
C 1.858 -1.812 1.436
H -0.279 1.901 -0.189
H -1.532 -0.919 -0.261
H 1.382 0.163 -0.506
H 2.614 -1.049 1.648
H 0.999 -1.035 0.808
H 1.219 -2.081 2.283

Product (Å), +55 kJ/mol from the start
C -1.346 1.324 -0.567
C -0.948 0.130 -0.155
C 0.496 -0.192 0.044
N 0.879 -1.317 -0.788
O -2.699 1.580 -0.722
C -3.018 2.839 -1.077
F -4.323 2.902 -1.234
F -2.654 3.728 -0.151
F -2.429 3.205 -2.217
C 1.621 -2.256 -0.708
O 2.306 -3.209 -0.759
O 2.426 -1.756 2.144
C 3.100 -2.758 2.098
H -0.682 2.141 -0.809
H -1.680 -0.637 0.056
H 1.115 0.664 -0.223
H 4.159 -2.725 1.807
H 0.697 -0.438 1.086
H 2.686 -3.746 2.338

Bond lengths, start to saddle to product (Å; atoms in order): C10–O12 1.33, 1.80, 3.01; C13–H18 1.09, 1.32, 3.49; C3–H18 3.84, 1.34, 1.09